Isomers by computed energy, kcal/mol (gas phase, electronic energies; best shapes found; ±0.5 kcal/mol)

| isomer | energy |
|---|---|
| C#CNC(C)(O)S | 0 |
| C#CC(C)(O)NS | 5 |
| C=C1SC1(C)NO | 17 |
| C#CC(C)(S)NO | 33 |
| C#CC(C)([S-])[NH2+]O | 48 |
| C#CC(C)(S)[NH2+][O-] | 50 |